Isomers by computed energy, kJ/mol (gas phase, no zero-point energy; best shapes found)

isomer,energy
C[SiH2]CC(C)=N,0
C[SiH2]/C=C(/C)N,6 ± 2
[CH2-]/C([NH3+])=C/[SiH2]C,242 ± 2

---

isomer,energy
CN(C)C(=O)CC(=O)CO,0
CN(C)C(=O)/C=C(\O)CO,4 ± 3
CN(C)/C(O)=C/C(=O)CO,12 ± 3
CN(C)C(=O)C/C(O)=C/O,28 ± 3
CN(C)/C(O)=C/C1(O)CO1,158 ± 3

---

isomer,energy
C=CC/C(O)=C/C(=O)CS,0
O=C(/C=C(\O)CS)C1CC1,1 ± 3
O=C(/C=C(\O)C1CC1)CS,12 ± 3
O=C1CS[C@@H]1[C@H](O)C1CC1,63 ± 3

---

isomer,energy
O=CC1C=CCC1=O,0
C#CCC(=O)/C=C\O,109 ± 1
C#CC/C(O)=C/C=O,110 ± 1

---

isomer,energy
CC1(C)CC(=S)C1S,0
CC1(C)CC(S)C1=S,1 ± 2
CC(C)(C)C(=S)C=S,7 ± 2
C=C(C)CC(S)C=S,11 ± 2
CC1(C)C[C@@H]2S[C@@]21S,18 ± 2

---

isomer,energy
N/C(=C/C=S)PS,0
N[C@@]12C[C@H](S)P1S2,10 ± 2
NC(/C=C/S)=P\S,11 ± 2
NC1=CC(S)P1S,15 ± 2
N/C(CC=S)=P\S,18 ± 2